Reactions found by calculation (gas phase, electronic energies; relative to separate molecules; closed-shell steps only)

C=C/[C:1](C)=[O+]/[BH3-:2]>>C=C[CH:1](C)O[BH2:2]
broken B2–H3; formed C1–H3
energy change -1.39 ± 0.02 eV   barrier 0.68 ± 0.02 eV

[BH3-]/[O+:1]=C(\C)C=[CH2:2]>>[BH3-][O+:1]1C(C)=C[CH2:2]1
formed O1–C2
energy change 1.12 ± 0.02 eV   barrier 2.18 ± 0.02 eV

[BH3-]/[O+:4]=[C:3](\C)[CH:2]=[CH2:1]>>[BH3-][O+:4]1[C@H:2]2[CH2:1][C@:3]21C
formed C1–C3, C2–O4
energy change 2.40 ± 0.02 eV   barrier 3.11 ± 0.02 eV

[BH3-]/[O+:1]=C(\C)[CH:2]=C>>[BH3-][OH+:1]C(C)=[C:2]=C
broken C2–H3; formed O1–H3
energy change 1.34 ± 0.02 eV   barrier 3.47 ± 0.02 eV

* * *

C[S+]=[C:3]=C(N)[O-].N[C:2](SC=O)=[CH2:1]>>CS[C@:3]1(C(N)=O)[CH2:1][C@:2]1(N)SC=O
formed C1–C3, C2–C3
energy change -2.47 ± 0.04 eV   barrier 0.32 ± 0.04 eV

* * *

CC1=C[CH2:1][C@:2]2(C)C[C@H](S1)[O:3]2>>CC1=C[CH:1]=[C:2](C)CC([OH:3])S1
broken C1–H4, C2–O3; formed O3–H4
energy change -0.34 ± 0.03 eV   barrier 2.45 ± 0.03 eV

CC1=CC[C@:1]2(C)[CH2:2][C@H:3](S1)[O:4]2>>C/C(=C/C[C:1](C)=[CH2:2])S[CH:3]=[O:4]
broken C1–O4, C2–C3
energy change 0.01 ± 0.03 eV   barrier 2.47 ± 0.03 eV

CC1=CC[C@:1]2(C)[CH2:2][C@H:3](S1)[O:4]2>>C/C(=C/C[C:1](C)=[O:4])S[CH:3]=[CH2:2]
broken C1–C2, C3–O4
energy change 0.09 ± 0.03 eV   barrier 2.48 ± 0.03 eV

CC1=C[CH2:1][C@:2]2(C)C[C@@H:3]([O:4]2)[S:5]1>>CC(/C=[CH:1]\[CH:2](C)C[CH:3]=[O:4])=[S:5]
broken C1–H6, C2–O4, C3–S5; formed C2–H6
energy change 0.12 ± 0.03 eV   barrier 2.79 ± 0.03 eV